Isomers, calculated energies in kJ/mol (gas phase, no zero-point energy; best shapes found)

CC1(C)CSP1 < C=C(C)SPC < CPC1(C)CS1 < CP/C(C)=C/S < C/P=C(\C)CS < C/P=C(/C)CS < C=C(CS)PC
0, 21 ± 2, 48 ± 2, 56 ± 2, 60 ± 2, 62 ± 2, 73 ± 2

---

C[C@@]1(N)[C@@H](C#N)[C@@]1(O)CCl < C[C@@]1(N)[C@@H](C#N)[C@]1(O)CCl < CC1(N)C=C(N)O/C1=C/Cl < CC(N)(C=C=N)C(=O)CCl < CC(N)(C#CN)C(=O)CCl < CC(N)(CC#[NH+])/C([O-])=C\Cl
0, 3 ± 3, 6 ± 3, 53 ± 3, 107 ± 3, 264 ± 9

---

CC1(N)COCS1 < CC(=N)COCS < C/C(N)=C\OCS
0, 53 ± 2, 71 ± 2

---

O=CC1(CO)CNCCO1 < O=C/C(=C\O)CNCCO < C=CNCC(O)(C=O)CO
0, 8 ± 3, 13 ± 3

---

C[C@H]1CC(=O)[SiH2][C@@H]1C < C=C(C)CCC(=O)[SiH3] < C[C@@H]1C[C@H]1CC(=O)[SiH3] < C[C@@H]1C[C@H]1CC(O)=[SiH2]
0, 86 ± 2, 117 ± 2, 226 ± 2

---

C=N[C@@]1(C)O[C@@H](O)CS1 < OC(CS)OC1=NCC1 < C=NC(=C)OC(O)CS
0, 65 ± 3, 84 ± 3

---

CC1C=PC=C1O < OC1=CC=CPC1 < OC1=CCCP=C1 < OC1=CP2CC2C1 < OC1=CCC=PC1 < OC1=CP[C@@H]2C[C@H]12
0, 8 ± 2, 10 ± 2, 11 ± 2, 19 ± 2, 51 ± 2

---

C[N+]#C[BH2-]F < CN1BC1F < B/C(F)=N/C < C[NH+]1[BH-]=C1F
0, 95 ± 2, 137 ± 2, 254 ± 2

---

NC1=CCOCC1=O < CC1OCC(=O)C1=N < N[C@@]12C[C@@H]1OCC2=O < N[C@@]12C[C@@H]1OC=C2O < NC1(C(=O)CO)C=C1 < N[C@H]1C[C@@H]1OC=C=O
0, 21 ± 2, 69 ± 2, 119 ± 2, 184 ± 2, 220 ± 2

---

CC1=CCCNS1 < CC(=S)CCC=N < C=C/C=C(/C)SN < C=CC(C)SN=C < C=C[C-](C)/[S+]=N\C
0, 17 ± 2, 52 ± 2, 83 ± 2, 150 ± 2